N#CC/C=C/CCl with 6 partners: lowest calculated barriers found (gas phase, no zero-point energy; relative to separate molecules; machine-learned potential, ±0.03 eV)

methylborane: CB/N=C\C/C=C/CCl, barrier 0.26 eV, ΔE -1.65 eV
vinyl alcohol: N=C(CC=O)C/C=C/CCl, barrier 1.06 eV, ΔE -0.65 eV
cyclopentadiene: ClC/C=C/CC1=N[C@H]2C=C[C@@H]1C2, barrier 1.20 eV, ΔE -0.14 eV
hydrogen cyanide: N#C/C=C\C(C=N)CCl, barrier 1.51 eV, ΔE -0.43 eV
formic acid: N#CCCC(CCl)OC=O, barrier 1.56 eV, ΔE -0.69 eV
hydrogen chloride: N#CCCC(Cl)CCl, barrier 1.82 eV, ΔE -0.88 eV